Calculated reactions, lowest barriers found (gas phase, electronic energies; reactants and products apart; closed-shell steps only)

{"reactant": "C[C@H]1C[C@]1(Cl)OC#CF", "reactions_kcal_mol": [{"product": "CC1=C(Cl)C1.O=C=CF", "barrier": 44.9, "reaction_energy": 2.8, "error": 0.6}, {"product": "CC1C=C1Cl.O=C=CF", "barrier": 45.5, "reaction_energy": 6.0, "error": 0.6}, {"product": "C/C=C\\C(Cl)OC#CF", "barrier": 73.3, "reaction_energy": -7.3, "error": 0.6}]}
{"reactant": "C=C(S)N=N.NCPO", "reactions_kcal_mol": [{"product": "CC(S)(N=N)P(O)CN", "barrier": 28.5, "reaction_energy": -29.5, "error": 2.1, "type": "addition"}]}
{"reactant": "BSCC=S.CPC(C)N", "reactions_kcal_mol": [{"product": "BSCCSNC(C)PC", "barrier": 40.9, "reaction_energy": -15.0, "error": 0.7, "type": "addition"}]}
{"reactant": "C/C(NN)=C1\\COCO1", "reactions_kcal_mol": [{"product": "C=C([O-])/C(C)=[NH+]\\N.C=O", "barrier": 40.9, "reaction_energy": 30.4, "error": 0.6, "type": "retro-[3+2] cycloaddition"}, {"product": "C/C(=[NH+]/[NH-])C1COCO1", "barrier": 48.8, "reaction_energy": 12.1, "error": 0.7, "type": "[1,4] hydrogen shift"}]}